[R]C=CO with hydroxyborane: computed barriers against R (electronic energies, gas phase; reactants and products apart; lowest routes found; ±0.6 kcal/mol)

R = 2-hydroxyethyl: BO.O/C=C/CCO → OBO/C=C/CCO.[H][H]

R,barrier / kcal/mol,reaction energy / kcal/mol
methoxy,23.8,-27.9
methylthio,27.2,-27.5
trifluoromethyl,28.3,-27.0
methyl,26.1,-28.1
isopropyl,25.0,-28.1
dimethylphosphino,27.2,-27.0
2-hydroxyethyl,27.4,-27.4
tert-butyl,25.9,-28.1
H,26.5,-27.4